Easiest reactions found, calculated (gas phase, electronic energies; relative to separate molecules; from a machine-learned potential, ±0.8 kcal/mol)

C/C=C(\S)CS.COC1(C)CN1

| product | barrier (kcal/mol) | reaction energy (kcal/mol) | kind |
|---|---|---|---|
| CO[C@]1(C)CN1[C@H](C)[C@@H](S)CS | 46.3 | -15.1 | addition |
| C[C@H](CO[C@@]1(C)CN1)[C@H](S)CS | 90.7 | -22.7 | addition |
| CC[C@](S)(CS)C[C@]1(OC)CN1 | 92.4 | -19.6 | addition |

---

CNSC(F)=S.COC(O)N=N

| product | barrier (kcal/mol) | reaction energy (kcal/mol) | kind |
|---|---|---|---|
| CNS[C@](F)(S)O[C@@H](N=N)OC | 38.2 | -2.1 | addition |
| CNSC(F)(OC)SN/N=C/O | 42.6 | -6.5 |  |
| CNSC(F)SN/N=C(\O)OC | 43.8 | -16.8 | addition |

---

CC1(C#N)CS1.OC1=C(S)CN1

| product | barrier (kcal/mol) | reaction energy (kcal/mol) | kind |
|---|---|---|---|
| C[C@]1(/C=N/[C@@]2(O)NCC2=S)CS1 | 31.7 | -12.7 | addition |